Loss of methane: 19 computed examples (gas phase, electronic energies; products apart, ions in contact; closed-shell steps only)

reaction energy, barrier in kcal/mol
C#CCC[SH+]C(C)(C)C>>C.C#CCC[S+]=C(C)C  +14 ± 1  61 ± 1
CNS[C@@H](C)[Si@@H](C)O>>C.CNSC(C)[SiH]=O  +45 ± 1  70 ± 1
COCCC(=O)[O-]>>C.O=CCC(=O)[O-]  -11 ± 1  76 ± 1
C/C(O)=N\C(C)C>>C.CC(C)N=C=O  +2 ± 1  83 ± 1
C[SiH2]NC(C)C>>C.CC1C[SiH2]N1  +23 ± 1  85 ± 1
C/C=C(\CON)C(C)(C)O>>C.C/C=C(\CON)C(C)=O  +5 ± 1  86 ± 1
C[C@@H](N)[C@H]1C=CC[C@@H]1C>>C.C[C@H]1CC=C[C@@H]1C=N  +16 ± 1  86 ± 2
CNNC(C)C(C)C>>C.CN/N=C/C(C)C  +8 ± 1  87 ± 2
CNC(C)CP(O)OC>>C.C/N=C\CP(O)OC  +19 ± 1  88 ± 2
C=NCC(C)(O)S>>C.C=NCC(O)=S  +10 ± 1  90 ± 2
COC(CS)C(C)(C)F>>C.CC(C)(F)C(=O)CS  -3 ± 1  90 ± 2
COC/C(C)=C/C(C)O>>C.COC/C(C)=C/C=O  +9 ± 1  90 ± 1
CCC(C)(C)SC>>C.C=C(CC)SC  +19 ± 1  91 ± 2
CB(C)CN(N)C(C)=S>>C.CB(C)C1C(=S)N1N  +45 ± 1  95 ± 1
CCC(C)(C)CO>>C.C=C(CC)CO  +21 ± 1  95 ± 2
COC(OC)OCN>>C.COC(=O)OCN  -26 ± 1  98 ± 1
CC(=N)P(C)SCF>>C.CP(C#N)SCF  +5 ± 1  99 ± 1
C[C@@H](N)[C@H]1C=CC[C@@H]1C>>C.CC1CC=C/C1=C/N  +13 ± 1  108 ± 1
CCC(C)(C)CO>>C.CC1(C)CC1O  +26 ± 1  108 ± 2